Calculated reaction path (gas phase, electronic energies; machine-learned potential, ±3 kJ/mol)

NCC(N)C(=O)NCC=O → NC[C@@H](N)C1=NC[C@H](O)O1

Reactant (Å):
N 1.870 0.734 -0.600
C 0.609 1.044 0.071
C -0.251 -0.213 0.192
O -1.183 -0.287 0.980
N 0.101 -1.224 -0.636
C -0.755 -2.360 -0.802
C 0.765 1.726 1.428
N -0.477 2.372 1.829
C -1.622 -2.280 -2.037
O -1.577 -1.380 -2.836
H 2.526 0.327 0.057
H 2.293 1.583 -0.949
H 0.044 1.720 -0.573
H 0.802 -0.997 -1.323
H -1.404 -2.431 0.071
H -0.179 -3.287 -0.858
H 1.140 0.985 2.148
H 1.532 2.495 1.321
H -1.183 1.658 1.963
H -0.352 2.856 2.707
H -2.314 -3.130 -2.172

Transition state (Å), 209 kJ/mol above it:
N 1.749 1.103 -0.959
C 0.524 1.229 -0.185
C -0.247 -0.071 -0.240
O -1.488 -0.079 -0.091
N 0.464 -1.205 -0.465
C -0.474 -2.303 -0.246
C 0.743 1.586 1.290
N -0.511 1.991 1.914
C -1.471 -2.105 -1.340
O -0.979 -1.612 -2.381
H 2.219 0.244 -0.701
H 2.368 1.878 -0.759
H -0.108 2.003 -0.622
H -0.017 -1.269 -1.923
H -0.958 -2.308 0.727
H 0.034 -3.256 -0.418
H 1.238 0.735 1.776
H 1.436 2.429 1.324
H -1.231 1.303 1.731
H -0.405 2.066 2.916
H -2.500 -2.447 -1.370

Product (Å), at 39 kJ/mol:
N 1.943 1.127 -0.855
C 0.667 1.203 -0.151
C -0.012 -0.124 -0.312
O -1.278 -0.114 -0.810
N 0.506 -1.242 -0.001
C -0.525 -2.244 -0.279
C 0.798 1.536 1.336
N -0.518 1.669 1.950
C -1.600 -1.494 -1.074
O -1.584 -1.739 -2.439
H 2.477 0.348 -0.491
H 2.478 1.970 -0.689
H 0.040 1.958 -0.623
H -0.685 -1.616 -2.760
H -0.914 -2.632 0.663
H -0.125 -3.078 -0.853
H 1.436 0.772 1.795
H 1.309 2.497 1.418
H -0.975 0.768 2.006
H -0.433 2.008 2.898
H -2.621 -1.663 -0.748

Bond lengths, start to saddle to product (Å; atoms in order): N5–H14 1.01, 1.54, 3.03; O4–C9 3.64, 2.38, 1.44; O10–H14 2.85, 1.12, 0.96


CN(N)[C@](C)(S)[C@@H](N)F → C[NH+](N)C(C)([S-])C(N)F ([1,3] hydrogen shift)

Reactant (Å):
C -1.994 1.044 -0.211
N -0.972 0.107 -0.656
N -1.440 -1.236 -0.594
C 0.314 0.251 0.048
C 0.215 0.408 1.565
S 1.073 1.796 -0.596
C 1.221 -0.955 -0.279
N 2.601 -0.678 0.006
F 0.897 -2.015 0.554
H -1.601 2.058 -0.218
H -2.831 0.988 -0.904
H -2.363 0.810 0.796
H -1.924 -1.408 0.288
H -2.119 -1.338 -1.335
H -0.343 -0.428 1.985
H 1.214 0.392 1.996
H -0.276 1.340 1.832
H 0.747 1.554 -1.872
H 1.005 -1.295 -1.294
H 3.154 -1.493 -0.219
H 2.932 0.106 -0.537

Transition state (Å), 97 kJ/mol above it:
C -1.975 0.998 -0.189
N -0.874 0.207 -0.750
N -1.260 -1.127 -1.100
C 0.426 0.308 0.065
C 0.218 0.581 1.543
S 1.145 1.679 -0.910
C 1.249 -0.964 -0.134
N 2.579 -0.771 0.359
F 0.681 -1.991 0.629
H -1.625 2.013 -0.025
H -2.783 1.007 -0.917
H -2.332 0.565 0.746
H -1.584 -1.608 -0.264
H -2.047 -1.036 -1.731
H -0.396 -0.191 2.008
H 1.192 0.563 2.024
H -0.228 1.558 1.703
H -0.176 0.986 -1.561
H 1.178 -1.298 -1.168
H 3.162 -1.547 0.079
H 2.958 0.072 -0.055

Product (Å), at 29 kJ/mol:
C -1.803 1.250 -0.729
N -0.823 0.142 -0.837
N -1.574 -1.093 -0.800
C 0.422 0.336 0.100
C -0.060 0.420 1.537
S 1.257 1.772 -0.548
C 1.320 -0.890 -0.120
N 2.531 -0.751 0.601
F 0.698 -2.073 0.367
H -1.251 2.181 -0.788
H -2.512 1.137 -1.543
H -2.313 1.156 0.225
H -0.904 -1.835 -0.624
H -2.150 -1.040 0.034
H -0.719 -0.410 1.805
H 0.813 0.364 2.179
H -0.553 1.372 1.716
H -0.397 0.223 -1.763
H 1.434 -1.072 -1.195
H 3.235 -1.385 0.251
H 2.857 0.204 0.485

Bond lengths, start to saddle to product (Å; atoms in order): S6–H18 1.34, 1.63, 2.57; N2–H18 2.55, 1.32, 1.02


C/C=C/C(C)(CS)ON → CC/C=C(/C)CS.N=O

Reactant (Å):
C -0.977 2.315 1.563
C -0.709 1.207 0.596
C 0.333 0.377 0.677
C 0.642 -0.777 -0.236
C 2.139 -0.894 -0.454
C -0.121 -0.759 -1.560
S 0.372 0.519 -2.747
O 0.332 -2.017 0.460
N -1.019 -2.172 0.866
H -0.243 2.319 2.367
H -1.971 2.218 2.002
H -0.946 3.283 1.061
H -1.413 1.104 -0.224
H 1.025 0.489 1.507
H 2.358 -1.749 -1.091
H 2.627 -1.042 0.508
H 2.530 0.004 -0.923
H 0.079 -1.700 -2.071
H -1.195 -0.690 -1.399
H 0.124 1.572 -1.961
H -1.287 -1.306 1.329
H -1.580 -2.238 0.022

Transition state (Å), 173 kJ/mol above it:
C -1.227 1.666 1.937
C -0.858 0.796 0.759
C 0.503 0.468 0.532
C 0.925 -0.333 -0.501
C 2.330 -0.833 -0.569
C 0.099 -0.543 -1.731
S 0.392 0.748 -2.986
O -0.032 -2.003 0.551
N -1.224 -1.721 0.900
H -0.622 1.414 2.806
H -2.274 1.542 2.206
H -1.066 2.719 1.705
H -1.474 0.955 -0.123
H 1.194 0.611 1.356
H 2.324 -1.921 -0.637
H 2.899 -0.543 0.311
H 2.830 -0.441 -1.457
H 0.386 -1.472 -2.218
H -0.966 -0.592 -1.517
H 0.052 1.781 -2.207
H -1.248 -0.441 1.108
H -1.843 -1.791 0.067

Product (Å), at 83 kJ/mol:
C -1.271 2.158 1.265
C -1.217 0.675 0.902
C 0.196 0.201 0.739
C 0.775 -0.286 -0.369
C 2.227 -0.659 -0.401
C 0.040 -0.472 -1.662
S 0.375 0.873 -2.848
O 0.016 -3.309 -0.067
N -0.362 -3.152 1.073
H -0.731 2.349 2.192
H -2.298 2.494 1.398
H -0.810 2.764 0.484
H -1.794 0.501 -0.004
H 0.829 0.321 1.616
H 2.338 -1.726 -0.605
H 2.718 -0.432 0.543
H 2.738 -0.119 -1.198
H 0.393 -1.371 -2.167
H -1.033 -0.570 -1.530
H -0.082 1.862 -2.074
H -1.706 0.104 1.698
H -0.244 -2.133 1.306

Bond lengths, start to saddle to product (Å; atoms in order): C4–O8 1.45, 2.19, 3.13; N9–H21 1.02, 1.30, 3.58; C2–H21 2.68, 1.34, 1.09